Calculated relative energies of isomers, kcal/mol (gas phase, no zero-point energy; best shapes found)

C#CC1=C(C)CC(C)=C1C < C#CC1=C(C)C(C)C=C1C < C#CC1=C(C)C(=C)CC1C
0.0, 1.7 ± 0.4, 2.2 ± 0.4

CC(=O)OCC(N)(C#N)OC(F)(F)F < CC(=O)NC(C#N)(CO)OC(F)(F)F < C=C(O)OCC(N)(C#N)OC(F)(F)F
0.0, 2.5 ± 1.0, 27.5 ± 1.0

N=C1OB(O)CC1(N)CC(=O)O < N=C1OC(=O)CC1(N)CB(O)O < N#CC(N)(CB(O)O)CC(=O)O < N#CC1(CB(O)O)CC(O)(O)N1
0.0, 2.7 ± 0.9, 4.3 ± 0.9, 27.4 ± 0.9

C/N=N/C[Si](C)(C)C < C=NNC[Si](C)(C)C < CN/N=C\[Si](C)(C)C < [CH2-]/[N+](=N/C)[Si](C)(C)C
0.0, 3.7 ± 0.6, 3.9 ± 0.6, 18.8 ± 0.6

N#CC(N)(CO)Cc1ccccc1 < N#C[C@@]1(CO)CC2=CC=CC[C@H]2N1 < N#C[C@@]1(CO)C[C@H]2C=CC=C[C@@H]2N1
0.0, 23.2 ± 0.9, 28.1 ± 0.9

O=C(F)C1=NOCC(O)N1 < O=C(F)C1=NC(O)CN1O < O=C(F)C1=NOCCN1O < OC1(F)ON2CCON=C21 < O=NCCON=C=C(O)F
0.0, 7.8 ± 0.7, 42.9 ± 0.7, 68.8 ± 0.7, 108.2 ± 0.7

CC(=O)CC(N)(C#N)CC(N)=O < CC(=O)CC(N)(C#N)/C=C(\N)O < CC(=O)[C@@H]1C(=N)[C@]1(N)CC(N)=O < CC(=O)CC(N)(C#N)/C=C(/[NH3+])[O-]
0.0, 24.0 ± 0.8, 35.0 ± 0.8, 45.9 ± 0.8

NC(=O)N(O)CO < N=C(O)N(O)CO < NC1(O)OCN1O < NC(O)(O)N1CO1 < COC(N)(O)N=O
0.0, 17.6 ± 0.5, 30.8 ± 0.5, 32.8 ± 0.5, 38.6 ± 0.5

N=C1[C@@H]2C[C@H]3CN(C2)[C@]1(F)C3 < NC1=C(F)C[C@@H]2CN=C[C@H]1C2 < N[C@@H]1[C@@H]2C[C@H]3C=N[C@@H]2[C@]1(F)C3 < C=NCC1C=CCC(F)=C1N < C=C(F)[C@H](N)[C@H]1C=NC=CC1 < N=C=C(F)CC1CCC=NC1 < C=CC/C(F)=C(N)\C=C/N=C < [NH3+]C1=C(F)CC2C[N-]C=C1C2
0.0, 2.9 ± 0.8, 5.6 ± 0.8, 21.0 ± 0.8, 24.7 ± 0.8, 36.9 ± 0.8, 38.6 ± 0.8, 75.2 ± 0.8

N=C(CCl)C(N)=O < C=C1NOC1(N)Cl < NC1=C(CCl)NO1
0.0, 76.4 ± 0.5, 78.4 ± 0.5